Calculated reaction energies (gas phase, no zero-point energy; reactants and products apart; ±0.6 kcal/mol)

**O=C1OC2=[O+]CC[BH-]2P23=C1C2O3**
→ O=C1OCC[B-]12P1OCC12C#[O+]: reaction energy -6 kcal/mol

**CP(F)CO.O/C=C(/F)S**
→ CP(F)CO[C@H](O)[C@H](F)S: reaction energy -21 kcal/mol
→ CP(F)COC(F)(S)CO: reaction energy -23 kcal/mol

**BC(=C)C.OCC1CC=N1**
→ B[C@H](C)C[C@@H]1CC(CO)=N1: reaction energy -21 kcal/mol
→ B[C@H](C)CN1C=C[C@@H]1CO: reaction energy -3 kcal/mol

**C/C(CN)=C(\C)CF**
→ C=C(C)C(C)(F)CN: reaction energy -8 kcal/mol
→ C=C(C)/C(C)=C/N.F: reaction energy 1 kcal/mol
→ C=C(C)/C(C)=C\N.F: reaction energy 3 kcal/mol
→ C[C@H](CF)[C@@]1(C)CN1: reaction energy 7 kcal/mol

**C/C(N)=C(\N)CN**
→ C=C(N)C(C)=N.N: reaction energy 3 kcal/mol
→ C=C(N)C(=N)CN.[H][H]: reaction energy 25 kcal/mol
→ C[C@H](N)[C@]1(N)CN1: reaction energy 10 kcal/mol
→ CC(N)C(=N)CN: reaction energy -2 kcal/mol
→ CC(=N)C(=N)CN.[H][H]: reaction energy 22 kcal/mol
→ C.N=C=C(N)CN: reaction energy 29 kcal/mol
→ CC(N)=C=N.CN: reaction energy 35 kcal/mol

**CN/C=C(N)\C=N\N**
→ C/N=C/C(N)=C\NN: reaction energy 4 kcal/mol
→ CNC/C(N)=C/N=N: reaction energy 4 kcal/mol